Calculated relative energies of isomers, kcal/mol (electronic energies, gas phase; best shapes found; ±0.3 kcal/mol)

O=CC1OO1  0.0
O=C=COO  5.5
O=C/C=[O+]\[O-]  24.9
O1O[C@@H]2O[C@H]12  26.2